Easiest reactions found, calculated (gas phase, no zero-point energy; products apart; closed-shell steps only)

reaction, barrier, reaction energy (kcal/mol)
CC/C(C)=C1/CCCC1N>>CC[C@]1(C)[C@H]2[C@H](N)CC[C@H]21,75.8 ± 2.1,9.5 ± 0.7
CC/C(C)=C1/CCCC1N>>CC/C(C)=C/CCCC=N,95.9 ± 0.7,12.8 ± 0.7
CC/C(C)=C1/CCCC1N>>CCC/C(C=N)=C(\C)CC,100.7 ± 0.7,8.5 ± 0.7
O=C(F)C(Cl)(Br)SCO>>F.O=C1OCSC1(Cl)Br,39.4 ± 0.6,-2.2 ± 0.6
O=C(F)C(Cl)(Br)SCO>>O[C@]1(F)OCS[C@]1(Cl)Br,41.2 ± 0.7,-3.1 ± 0.6
O=C(F)C(Cl)(Br)SCO>>[O-]/C(F)=C(\Br)[S+](Cl)CO,44.0 ± 2.1,17.2 ± 0.6
O=C(F)C(Cl)(Br)SCO>>C=O.O=C(F)C(S)(Cl)Br,50.4 ± 0.6,20.3 ± 0.6
O=CCCCc1ccncc1>>C1=N[C@H]2C=C3CCC[C@H]2O[C@H]13,61.4 ± 0.8,48.9 ± 0.8
O=CCCCc1ccncc1>>C=CO.C=Cc1ccncc1,61.4 ± 0.8,31.4 ± 0.8
O=CCCCc1ccncc1>>C1=CO[C@H]2C=NC=C[C@@H]2CC1,69.7 ± 0.8,34.2 ± 0.8
O=CCCCc1ccncc1>>O/C=C/CCc1ccncc1,70.6 ± 0.8,8.5 ± 0.8
O=CCCCc1ccncc1>>C1=CC2=CCCCOC2C=N1,71.5 ± 0.8,31.5 ± 0.8
O=CCCCc1ccncc1>>C=CCc1ccncc1.C=O,77.5 ± 0.8,32.2 ± 0.8
O=CCCCc1ccncc1>>O=C[C@H]1CCC2=CCN=C[C@H]21,87.8 ± 0.8,19.8 ± 0.8
C=C=COC1=C=NNC1>>C#CCC1=NNCC1=O,14.2 ± 0.7,-77.5 ± 0.6
C=C=COC1=C=NNC1>>C=C=COC1(C#N)CN1,25.1 ± 2.1,-55.6 ± 0.7
COC(=O)CC(CC=O)OC>>C=C(CC(=O)OC)OC.C=O,68.4 ± 0.5,26.7 ± 0.5
COC(=O)CC(CC=O)OC>>COC(=O)CC(/C=C/O)OC,69.8 ± 0.5,7.0 ± 0.4
COC(=O)CC(CC=O)OC>>C=O.COC(C[C]O)CC=O,112.1 ± 0.4,89.1 ± 0.4
O=CC(F)Br>>F[C@H]1O[C@@H]1Br,53.2 ± 0.4,14.9 ± 0.4
O=CC(F)Br>>O=C(Br)CF,63.7 ± 0.4,-11.0 ± 0.3
O=CC(F)Br>>O/C=C(/F)Br,72.6 ± 0.4,8.9 ± 0.4
O=CC(F)Br>>F.O=C=CBr,84.3 ± 0.5,13.5 ± 0.3
O=CC(F)Br>>O=C(F)CBr,93.8 ± 0.4,-20.1 ± 0.3